Computed reactant, transition state and product (electronic energies, gas phase; machine-learned potential, ±0.6 kcal/mol)

CC[C@@H]1C=N[C@H](Cl)C1 → CC[C@H]1CC=N[C@H]1Cl ([1,3] shift of a group)

Start (Å)
C 2.1 -0.9 -0.0
C 1.2 0.3 -0.4
C -0.2 -0.1 -0.7
C -1.0 1.1 -1.1
N -1.9 1.5 -0.3
C -1.9 0.7 0.9
Cl -1.2 1.6 2.2
C -1.0 -0.6 0.5
H 2.1 -1.6 -0.8
H 1.7 -1.5 0.9
H 3.1 -0.6 0.2
H 1.2 1.0 0.5
H 1.6 0.8 -1.2
H -0.2 -0.9 -1.4
H -0.8 1.5 -2.1
H -2.9 0.4 1.2
H -0.4 -0.9 1.4
H -1.7 -1.4 0.3

Saddle point (Å), 48 kcal/mol above the start
C 2.0 -1.1 -0.1
C 1.3 0.2 -0.3
C -0.2 0.0 -0.6
C -1.0 1.2 -0.9
N -2.2 1.2 -0.5
C -2.2 0.4 0.6
Cl -0.6 2.3 1.5
C -1.1 -0.5 0.6
H 1.9 -1.8 -1.0
H 1.6 -1.7 0.7
H 3.1 -1.0 0.1
H 1.4 0.8 0.6
H 1.7 0.7 -1.1
H -0.3 -0.6 -1.4
H -0.7 2.0 -1.6
H -3.1 0.4 1.2
H -0.5 -0.5 1.5
H -1.4 -1.6 0.4

Product (Å), 0 kcal/mol from the start
C 1.9 -1.3 -0.1
C 1.3 0.1 -0.1
C -0.2 0.1 -0.4
C -0.9 1.5 -0.6
N -2.3 1.3 -0.2
C -2.3 0.2 0.5
Cl -0.2 2.8 0.5
C -1.0 -0.5 0.7
H 1.7 -1.8 -1.0
H 1.5 -1.8 0.7
H 3.0 -1.2 0.0
H 1.5 0.7 0.8
H 1.8 0.7 -0.9
H -0.4 -0.4 -1.3
H -0.8 1.9 -1.6
H -3.3 -0.1 0.9
H -0.7 -0.3 1.7
H -1.2 -1.6 0.6

Bond lengths, start to saddle to product (Å; atoms in order): C6-Cl7 1.80, 2.65, 3.32; C4-Cl7 3.39, 2.69, 1.80